Computed reactions, easiest found (gas phase, electronic energies; products apart; closed-shell steps only)

CSSC1(O)CCNOC1
  CSSC(O)(CO)CC=N   activation energy 56.7 ± 2.1 kcal/mol   ΔE = -25.1 ± 0.7 kcal/mol
  CSS.OC1=CCNOC1   activation energy 69.5 ± 0.7 kcal/mol   ΔE = +26.1 ± 0.7 kcal/mol
  CSSC1=CCNOC1.O   activation energy 75.9 ± 0.7 kcal/mol   ΔE = +15.8 ± 0.7 kcal/mol  (loss of water)
  CONCCC(=O)SSC   activation energy 78.0 ± 0.7 kcal/mol   ΔE = +3.8 ± 0.7 kcal/mol
  CSS[C@]1(O)CO[C@@H](N)C1   activation energy 81.0 ± 0.7 kcal/mol   ΔE = -35.5 ± 0.7 kcal/mol